Computed reactant, transition state and product (gas phase, no zero-point energy; machine-learned potential, ±0.6 kcal/mol)

O=C1CC1(S)CO → C=C(O)C(=S)CO

13
reactant, positions in Å
O -0.676 0.962 -2.292
C -0.428 0.165 -1.440
C -0.141 -1.226 -1.073
C -0.246 -0.081 -0.001
S -1.721 -0.070 1.008
C 1.040 0.304 0.697
O 0.983 1.586 1.271
H -0.941 -1.952 -1.114
H 0.856 -1.610 -1.248
H -2.099 1.180 0.714
H 1.853 0.325 -0.029
H 1.269 -0.461 1.447
H 0.282 1.573 1.929

13
transition state, 17.0 kcal/mol above the reactant
O -1.423 0.643 -1.836
C -0.537 0.082 -1.200
C 0.081 -1.179 -1.404
C -0.348 0.131 0.239
S -1.745 0.524 1.161
C 0.948 0.076 1.006
O 1.340 1.378 1.401
H -0.444 -1.922 -1.990
H 1.058 -1.418 -1.023
H -2.423 0.943 0.071
H 1.756 -0.291 0.382
H 0.845 -0.585 1.871
H 0.632 1.762 1.925

13
product, -23.6 kcal/mol relative to the reactant
O -1.911 0.098 -1.407
C -0.711 -0.209 -0.870
C 0.099 -1.081 -1.493
C -0.350 0.438 0.399
S -1.383 1.480 1.115
C 0.985 0.108 1.023
O 1.257 0.787 2.213
H -0.208 -1.536 -2.422
H 1.060 -1.338 -1.080
H -2.340 0.731 -0.811
H 1.764 0.340 0.292
H 1.009 -0.972 1.199
H 0.469 1.299 2.445

Changing bonds at start, saddle and product (Å; atoms numbered as listed): C3–C4 1.57, 2.14, 2.47; S5–H10 1.34, 1.35, 2.28; O1–H10 3.33, 2.17, 0.97


C[C@@H]1NCC2=C(N)[C@@H]21 → C[C@@H]1[NH2+]CC2=C([NH-])[C@@H]21 ([1,5] hydrogen shift)

18
reactant, positions in Å
C -0.252 -1.321 -1.481
C -0.573 -0.888 -0.061
N -1.396 0.345 -0.076
C -1.118 1.189 1.116
C 0.316 0.872 1.341
C 1.322 0.747 0.491
N 2.114 1.328 -0.436
C 0.632 -0.516 0.807
H 0.287 -0.524 -1.990
H -1.160 -1.536 -2.045
H 0.366 -2.221 -1.475
H -1.087 -1.707 0.459
H -2.378 0.105 -0.122
H -1.724 0.914 1.985
H -1.303 2.235 0.875
H 2.964 0.856 -0.687
H 2.162 2.333 -0.441
H 1.074 -1.289 1.426

18
transition state, 34.9 kcal/mol above the reactant
C -0.016 -1.371 -1.385
C -0.376 -0.769 -0.043
N -0.853 0.644 -0.192
C -0.877 1.242 1.188
C 0.453 0.739 1.676
C 1.409 0.745 0.716
N 1.537 1.484 -0.398
C 0.766 -0.577 0.968
H 0.734 -0.762 -1.888
H -0.888 -1.464 -2.034
H 0.398 -2.367 -1.237
H -1.172 -1.348 0.434
H -1.704 0.742 -0.726
H -1.734 0.866 1.745
H -0.933 2.324 1.094
H 2.139 1.024 -1.074
H 0.173 1.212 -0.621
H 1.188 -1.443 1.459

18
product, 26.2 kcal/mol relative to the reactant
C 0.004 -1.273 -1.453
C -0.400 -0.769 -0.082
N -1.033 0.597 -0.194
C -0.877 1.265 1.237
C 0.449 0.808 1.657
C 1.419 0.763 0.661
N 2.123 1.416 -0.200
C 0.723 -0.526 0.923
H 0.721 -0.586 -1.905
H -0.846 -1.399 -2.125
H 0.492 -2.239 -1.345
H -1.165 -1.414 0.358
H -1.981 0.561 -0.557
H -1.713 0.869 1.814
H -0.991 2.337 1.088
H 2.640 0.762 -0.784
H -0.451 1.156 -0.818
H 1.126 -1.405 1.413

Bond lengths, start to saddle to product (Å; atoms in order): N7–H17 1.00, 1.41, 2.66; N3–H17 4.09, 1.25, 1.02


C[C@H]1NC[C@@H](Br)O1 → C/C=[NH+]\CC=O.[Br-] (loss of bromide)

15
reactant, positions in Å
C -1.615 0.521 -0.488
C -0.825 -0.164 0.604
N -0.109 -1.328 0.133
C 1.138 -0.777 -0.394
C 1.352 0.517 0.419
Br 1.768 2.030 -0.799
O 0.193 0.725 1.136
H -2.417 -0.135 -0.818
H -0.982 0.763 -1.339
H -2.038 1.448 -0.106
H -1.462 -0.422 1.446
H 0.105 -1.909 0.933
H 1.038 -0.548 -1.451
H 1.960 -1.476 -0.268
H 2.204 0.519 1.090

15
transition state, 27.8 kcal/mol above the reactant
C -1.513 0.574 -0.461
C -1.121 -0.491 0.483
N -0.131 -1.323 0.298
C 1.102 -0.795 -0.245
C 1.364 0.492 0.607
Br 1.608 2.027 -1.451
O 0.474 0.858 1.370
H -2.281 0.154 -1.118
H -0.680 0.958 -1.051
H -1.958 1.394 0.095
H -1.828 -0.783 1.252
H -0.036 -2.046 0.994
H 1.010 -0.520 -1.289
H 1.897 -1.525 -0.119
H 2.400 0.788 0.734

15
product, 24.6 kcal/mol relative to the reactant
C -1.496 0.628 -0.383
C -1.266 -0.644 0.311
N -0.142 -1.263 0.391
C 1.141 -0.731 -0.033
C 1.482 0.512 0.786
Br 1.406 1.682 -2.163
O 0.737 0.945 1.629
H -2.284 0.465 -1.121
H -0.610 1.036 -0.882
H -1.884 1.343 0.345
H -2.101 -1.155 0.777
H -0.136 -2.134 0.901
H 1.117 -0.389 -1.079
H 1.900 -1.500 0.094
H 2.445 0.966 0.530

Changing bonds at start, saddle and product (Å; atoms numbered as listed): C2–O7 1.45, 2.27, 2.88; C5–Br6 1.99, 2.58, 3.17